Loss of hydrogen sulfide, calculated reaction energy and barrier (gas phase, electronic energies; products apart; closed-shell steps only; machine-learned potential)

reaction energy, barrier in kJ/mol
SC#CCS → C=C=C=S.S: 70 ± 1, 193 ± 2
NC(=C=O)/C(SS)=C(\P)S → NC(=C=O)C(=S)C(=P)S.S: 51 ± 3, 220 ± 3
N#CC(N)(CO)C(=O)NCS → C=NC(=O)C(N)(C#N)CO.S: 138 ± 3, 252 ± 3
CN[C@@H]1CCC[C@@](S)(CF)C1 → CNC1C=C(CF)CCC1.S: 88 ± 3, 297 ± 9
COC(C)C(=N)S → COC(C)=C=N.S: 159 ± 2, 309 ± 2
CN[C@@H]1CCC[C@@](S)(CF)C1 → CNC1CCC/C(=C\F)C1.S: 82 ± 3, 312 ± 9